Addition: 10 computed examples (gas phase, no zero-point energy; relative to separate molecules; closed-shell steps only; from a machine-learned potential, ±4 kJ/mol)

barrier, reaction energy in kJ/mol
COP(=O)(OC)OCCF.O=P(O)(O)O | COP(O)(OC)(OCCF)OP(=O)(O)O | 48 | +21
CNC#CCBr.N=NCCO | C[NH+]=C=C(CBr)N[N-]CCO | 78 | -24
CC(F)SC=O.SC1=CN1 | C[C@H](F)SCO[C@H]1N=C1S | 84 | -166
CC(=O)O.COP(=O)(OC)OC | COP(O)(OC)(OC)OC(C)=O | 98 | +36
C=CP(C)C=S.N=C1NC1S | C[C@H](NC1=N[C@H]1S)P(C)C=S | 136 | -117
COP(=O)(OC)OC.CS | COP(O)(OC)(OC)SC | 138 | +102
N=CC(Cl)CS.OC(=S)/C=C/S | OC(=S)[C@H](C=S)NC[C@H](Cl)CS | 159 | -27
CC(O)C#CCl.O=C1C=COC1 | CC(O)=C=C(Cl)OC1C=COC1 | 183 | -42
C=CC(Br)OC.ONC(S)CS | CO[C@H](Br)CCON[C@H](S)CS | 211 | -73
C=CC=C.COP(=O)(OC)OC | C=C/C=C\P(O)(OC)(OC)OC | 289 | +131